Lowest calculated barriers found (gas phase, no zero-point energy; relative to separate molecules; closed-shell steps only; ±0.6 kcal/mol)

C=NCCCC.C[C@H]1[C@@H]2C(=O)N12

| product | reaction energy (kcal/mol) | barrier (kcal/mol) | kind |
|---|---|---|---|
| CCC/C=N/C[C@@]1(O)[C@H]2[C@H](C)N21 | -15 | 44 | addition |

* * *

NC(O)S.O/C(F)=C\OP

| product | reaction energy (kcal/mol) | barrier (kcal/mol) | kind |
|---|---|---|---|
| N[C@H](O)S[C@](O)(F)COP | -32 | 44 | addition |

* * *

C=C(C)/C=N\C

| product | reaction energy (kcal/mol) | barrier (kcal/mol) | kind |
|---|---|---|---|
| C=[NH+][CH-]C(=C)C | 23 | 67 | [1,2] hydrogen shift |

* * *

C=CC.N=C1C=COC1

| product | reaction energy (kcal/mol) | barrier (kcal/mol) | kind |
|---|---|---|---|
| C=CCC1CC(=N)CO1 | -17 | 37 | addition |
| C=CCC1(N)C=COC1 | -12 | 39 | addition |
| C=CCC1COCC1=N | -14 | 42 | addition |
| C[C@H]1C[C@H]2C=C(CO2)N1 | 29 | 52 | [4+2] cycloaddition |
| C[C@H]1CNC2=C[C@@H]1OC2 | 32 | 53 | [4+2] cycloaddition |
| CC(C)NC1=C=COC1 | 20 | 59 | addition |